Loss of hydrogen fluoride, calculated reaction energy and barrier (gas phase, no zero-point energy; products apart; closed-shell steps only; from a machine-learned potential, ±0.6 kcal/mol)

reaction energy, barrier in kcal/mol
COC1(F)CNCCO1>>COC1=CNCCO1.F  26  47
N[C@H]1C[C@H]1[C@H](N)F>>F.N=CC/C=C/N  7  33
C/C=C/C(F)(CC)CO>>C/C=C(/C=C/C)CO.F  14  63
C=C1CCS[C@H](SC)[C@@]1(N)F>>C=C1CCSC(SC)C1=N.F  14  42
CC1(F)OCCC1=S>>C=C1OCCC1=S.F  17  50
C=C1COCC1(C)F>>C=C1COC=C1C.F  5  58